Calculated reactions, lowest barriers found (gas phase, electronic energies; products apart; closed-shell steps only; ±0.03 eV)

Reactant: CCO/C(=C/ON)CO
Product: C=C.NOCC(=O)CO
Barrier: 2.00 eV
Reaction energy: 0.36 eV

Reactant: CCO/C(=C/ON)CO
Product: C=C.NO/C=C(/O)CO
Barrier: 3.02 eV
Reaction energy: 0.78 eV